Computed reactions, easiest found (gas phase, electronic energies; closed-shell steps only)

reactant: CC(C)(CF)C1CO1
product: CC(=O)C(C)(C)CF
barrier: 254 ± 9 kJ/mol
reaction energy: -114 ± 2 kJ/mol

reactant: CC(C)(CF)C1CO1
product: CC(C)(CF)CC=O
barrier: 263 ± 9 kJ/mol
reaction energy: -87 ± 2 kJ/mol

reactant: CC(C)(CF)C1CO1
product: CC(C)(F)CC1CO1
barrier: 363 ± 2 kJ/mol
reaction energy: -24 ± 2 kJ/mol